Calculated reaction energies (electronic energies, gas phase; products apart; closed-shell steps only; machine-learned potential)

C[C@@H]1[C@@H](C)C[S:1][Si@:2]1(N)[CH3:3] → C[C@H]([C@@H](C)C[SH:1])[Si:2](N)=[CH2:3] (rearrangement): broken S1-Si2, C3-H4; formed S1-H4; ΔE 279 ± 3 kJ/mol

C[C@H]1[Si@](C)(N)[S:3][CH2:2][C@@H:1]1C → C[C@@H]([Si@](C)(N)[SH:3])[C:1](C)=[CH2:2] (rearrangement): broken C1-H4, C2-S3; formed S3-H4; ΔE 59 ± 3 kJ/mol

C[C@@H]1[C@@H](C)CS[Si@@:1]1([CH3:2])[NH2:3] → C[C@@H]1[C@@H](C)CS[Si:1]1=[NH:3].[CH4:2] (loss of methane): broken Si1-C2, N3-H4; formed C2-H4; ΔE 194 ± 3 kJ/mol

C[C@H]1CS[Si@@:1](C)(N)[C@@H:2]1[CH3:3] → C[C@@H](CS[Si@@H:1](C)N)[CH:2]=[CH2:3] (rearrangement): broken Si1-C2, C3-H4; formed Si1-H4; ΔE 122 ± 3 kJ/mol

C[C@H]1CS[Si@@:1](C)([NH2:2])[C@@H:3]1C → CC(CS[Si:1](C)=[NH:2])[CH2:3]C (rearrangement): broken Si1-C3, N2-H4; formed C3-H4; ΔE 178 ± 3 kJ/mol

C[C@H]1CS[Si@:1](N)([CH3:2])[C@@H:3]1C → CC(CS[Si:1](N)=[CH2:2])[CH2:3]C (rearrangement): broken Si1-C3, C2-H4; formed C3-H4; ΔE 206 ± 3 kJ/mol

C[C@@:1]1(S)CC[C@H:2]1[SH:3] → C[CH:1](S)CC[CH:2]=[S:3] (rearrangement): broken C1-C2, S3-H4; formed C1-H4; ΔE -5 ± 2 kJ/mol

C[C@@:1]1([SH:2])CC[C@H:3]1S → C[C:1](CC[CH2:3]S)=[S:2] (rearrangement): broken C1-C3, S2-H4; formed C3-H4; ΔE -24 ± 2 kJ/mol

C[C@@]1(S)C[CH2:1][C@H:2]1[SH:3] → CC(S)(C[CH3:1])[CH:2]=[S:3] (rearrangement): broken C1-C2, S3-H4; formed C1-H4; ΔE -17 ± 2 kJ/mol

S[C@H]1CC[C@:2]1([CH3:1])[SH:3] → SC1CC[C:2]1=[CH2:1].[SH2:3] (loss of hydrogen sulfide): broken C1-H4, C2-S3; formed S3-H4; ΔE 101 ± 2 kJ/mol

C[C@]1(S)C[CH2:1][C@@H:2]1[SH:3] → CC1(S)C[CH:1]=[CH:2]1.[SH2:3] (loss of hydrogen sulfide): broken C1-H4, C2-S3; formed S3-H4; ΔE 110 ± 2 kJ/mol

C1NC[C:2]1([SH:1])[Cl:3] → C1NC[C:2]1=[S:1].[ClH:3] (loss of hydrogen chloride): broken S1-H4, C2-Cl3; formed Cl3-H4; ΔE 58 ± 2 kJ/mol

S[C:1]1([Cl:2])CN[CH2:3]1 → S[C:1]1=[CH:3]NC1.[ClH:2] (loss of hydrogen chloride): broken C1-Cl2, C3-H4; formed Cl2-H4; ΔE 76 ± 2 kJ/mol

Cl[C:2]1([SH:1])CN[CH2:3]1 → Cl[C:2](CN[CH3:3])=[S:1] (rearrangement): broken S1-H4, C2-C3; formed C3-H4; ΔE -39 ± 2 kJ/mol

Cl[C:2]1([SH:1])CN[CH2:3]1 → Cl[C:2]1=[CH:3]NC1.[SH2:1] (loss of hydrogen sulfide): broken S1-C2, C3-H4; formed S1-H4; ΔE 99 ± 2 kJ/mol

Cl[C:2]1([SH:1])C[NH:4][CH2:3]1 → Cl[C:2]1([CH2:3][SH:1])C[NH:4]1 (rearrangement): broken S1-C2, C3-N4; formed S1-C3, C2-N4; ΔE -9 ± 2 kJ/mol

CC1(C)CN(N)[C:1]([OH:2])([Cl:3])CN1 → CC1(C)CN(N)[C:1](=[O:2])CN1.[ClH:3] (loss of hydrogen chloride): broken C1-Cl3, O2-H4; formed Cl3-H4; ΔE 1 ± 3 kJ/mol

C[C:1]1([CH3:2])CN(N)C(O)(Cl)C[NH:3]1 → C[C:1](CN(N)C(O)(Cl)C[NH2:3])=[CH2:2] (rearrangement): broken C1-N3, C2-H4; formed N3-H4; ΔE 90 ± 3 kJ/mol

CC1(C)[CH2:1]N(N)C(O)(Cl)C[NH:2]1 → CC1(C)[CH-:1]N(N)C(O)(Cl)C[NH2+:2]1 (hydrogen shift): broken C1-H3; formed N2-H3; ΔE 297 ± 3 kJ/mol

C[C@@H:1]1[O:2][CH2:3][C@@H:4]1CC=O → C[CH:1]=[O:2].O=CC[CH:4]=[CH2:3] (retro-[2+2] cycloaddition): broken C1-C4, O2-C3; ΔE 26 ± 1 kJ/mol

C[C@@H:1]1[O:2][CH2:3][C@@H:4]1CC=O → C/[CH:1]=[CH:4]\CC=O.[O:2]=[CH2:3] (retro-[2+2] cycloaddition): broken C1-O2, C3-C4; ΔE 54 ± 1 kJ/mol

O=CC[C@H]1C[O:3][C@H:2]1[CH3:1] → O=CCC(C[OH:3])[CH:2]=[CH2:1] (rearrangement): broken C1-H4, C2-O3; formed O3-H4; ΔE -25 ± 1 kJ/mol

C1O[C@@H]([CH3:1])[C@H]1C[CH:2]=[O:3] → C1O[C@@H]2[C@H]1C[C@H:2]([OH:3])[CH2:1]2 (rearrangement): broken C1-H4; formed C1-C2, O3-H4; ΔE -38 ± 1 kJ/mol

C[C@@H]1[O:1]C[C@@H:2]1CC=O → CC1[OH+:1]C[C-:2]1CC=O (hydrogen shift): broken C2-H3; formed O1-H3; ΔE 345 ± 1 kJ/mol

CC(C)(Br)[C:1](F)([Cl:2])[CH2:3][S:4]P → CC(C)(Br)[C:1](F)([CH2:3][Cl:2])[S:4]P (rearrangement): broken C1-Cl2, C3-S4; formed C1-S4, Cl2-C3; ΔE 17 ± 3 kJ/mol

C[C:2](C(F)(Cl)CSP)([CH3:1])[Br:3] → C[C:2](C(F)(Cl)CSP)=[CH2:1].[BrH:3] (loss of hydrogen bromide): broken C1-H4, C2-Br3; formed Br3-H4; ΔE 90 ± 3 kJ/mol

CC(C)(Br)[C:1](F)([Cl:2])[CH2:3]SP → CC(C)(Br)/[C:1](F)=[CH:3]\SP.[ClH:2] (loss of hydrogen chloride): broken C1-Cl2, C3-H4; formed Cl2-H4; ΔE 89 ± 3 kJ/mol

C[C:1](C)([Br:2])[C:3](F)(Cl)[CH2:4]SP → C[C:1](C)([C:3](F)(Cl)[Br:2])[CH2:4]SP (rearrangement): broken C1-Br2, C3-C4; formed C1-C4, Br2-C3; ΔE 26 ± 3 kJ/mol